Calculated reaction energies (gas phase, electronic energies; reactants and products apart; ±0.7 kcal/mol)

From CBC.CCc1ccc[nH]1

| product | reaction energy (kcal/mol) |
|---|---|
| C.CBn1cccc1CC | -28.4 |
| CCC1(B(C)C)C=CCN1 | -1.9 |
| CCC12C=CC[NH+]1[B-]2(C)C | -11.2 |